[1,2] hydrogen shift: 12 computed examples (electronic energies, gas phase; closed-shell steps only; from a machine-learned potential)

(barrier, reaction energy; kJ/mol)
CCCCC1OC=NO1>>CCCCC1O[C]NO1  268 ± 3  127 ± 3
C/[NH+]=N/[SiH]([S-])CC(F)F>>CNN[Si](=S)CC(F)F  85 ± 3  -90 ± 3
C/C(Cl)=C(/Cl)C1CO1>>C/C(Cl)=C(/Cl)C1[CH-][OH+]1  306 ± 2  278 ± 2
CC(=S)[C@H]1[C@H](S)[C@H]2CN12>>C/C([S-])=C1\C(S)C2C[NH+]12  293 ± 3  87 ± 3
C[Si@H]1C=N[C@H](C#N)O1>>C[SiH]1[CH-][NH+]=C(C#N)O1  256 ± 2  80 ± 2
C=CN(C#CC)C#CN>>C=CN([C]C=N)C#CC  307 ± 3  65 ± 3
COC1(C)CCN1O>>COC1(C)CC[NH+]1[O-]  403 ± 2  80 ± 2
CCCC1=NC(C)NC1>>CCCC1=NC(C)[NH2+][CH-]1  301 ± 3  165 ± 3
C=N/C=C1/CC(S)CS1>>C=N[C][C@H]1C[C@@H](S)CS1  270 ± 3  134 ± 3
O=C=C(Cl)N=C1NN1>>O=C=C(Cl)[N-]C1=N[NH2+]1  188 ± 2  51 ± 2
N#C/N=C1/N=C=CN1>>N#C[N-]C1=NCC#[N+]1  234 ± 9  84 ± 9
C#C/C(C=O)=N/C>>C#C/C(=C/[O-])[NH+]=C  236 ± 2  5 ± 2